Easiest reactions found, calculated (electronic energies, gas phase; ±0.04 eV)

reaction, barrier, reaction energy (eV)
C=CC(c1ccc(Cl)cc1)S(C)=O>>C=CC(c1ccc(Cl)cc1)[S+]([CH2-])O,2.20,+1.25